Computed reactions, easiest found (gas phase, electronic energies; relative to separate molecules; products apart, ions in contact)

product, barrier, reaction energy (kJ/mol)

From N[C@@H](O)C#C[C@@](F)(Cl)Br
N.O=CC#CC(F)(Cl)Br	173 ± 3	+53 ± 3  (loss of ammonia)
NC(O)C(Br)=C=C(F)Cl	187 ± 3	-21 ± 3  ([1,3] shift of a group)
C#CC(F)(Cl)Br.NC=O	202 ± 3	-1 ± 3
N=CC#CC(F)(Cl)Br.O	234 ± 3	+50 ± 3  (loss of water)
Cl.NC(O)=C=C=C(F)Br	234 ± 3	+58 ± 3  (loss of hydrogen chloride)
NC=C=C(O)C(F)(Cl)Br	247 ± 3	-29 ± 3  ([1,3] shift of a group)
NC(O)C(F)=C=C(Cl)Br	262 ± 3	-15 ± 3  ([1,3] shift of a group)
From C/N=N\OOC.O=C=C=CCCl
C=NN(OOC)C(=C=O)CCCl	166 ± 4	-87 ± 4  (addition)
From C/C(P)=C(\C)BC#N
C[C@@H]1P[C@@]1(C)BC#N	174 ± 3	-41 ± 2
CC1=[BH-]C#[N+]C1(C)P	234 ± 2	+223 ± 3  (ring closure (ring of 5))
C=C(P)/C(C)=[BH-]\C#[NH+]	268 ± 2	+145 ± 2  ([1,6] hydrogen shift)
From C[C@@H]1S[C@]1(C)N(C)OS
C/N=C(\C)C(C)[S-].O=[SH+]	78 ± 9	+36 ± 9
C=CC(C)(S)N(C)OS	263 ± 3	+38 ± 3